Computed activation energies (gas phase, electronic energies; relative to separate molecules; ±0.8 kcal/mol)

# C=NPCC.CCOC(=S)Br

| product | barrier (kcal/mol) |
|---|---|
| CCOC(Br)SC/N=P/CC | 25 |
| C=NP[C@@H](C)[C@@](S)(Br)OCC | 76 |